Calculated reaction energies (gas phase, electronic energies; relative to separate molecules; products apart, ions in contact; closed-shell steps only; ±3 kJ/mol)

product, reaction energy (kJ/mol)

Reactions of CC(C)(C)[N+]#CCCO
CC(C)C[N+]#CCCO	22
C=C=[NH+]C(C)(C)C.C=O	110
C[C+](C)C/N=C/CCO	176
Reactions of CC1C=C1[C]N.[C-]#[N+]C(=S)SC
[CH]/N=C(/SC)S[C@H]1C(=C=N)[C@@H]1C	-136
CC1=CC1=C=N.[CH]/N=C(/S)SC	85
Reactions of C[C@H]1NCS[C@@H]1[C@@](C)(N)ON
C=N[C@H](C)[C@H](S)[C@@](C)(N)ON	95
C/C=N/CSCC(C)(N)ON	62
C.C[C@](N)(ON)[C@@H]1C=NCS1	65